Calculated reactions, lowest barriers found (gas phase, no zero-point energy; products apart; closed-shell steps only; from a machine-learned potential)

reaction, reaction energy, barrier (kcal/mol)
C=C(Br)N1NC1=O>>N=C1N=C(Br)CO1  -51.0 ± 0.5  19.1 ± 2.1
C=C(Br)N1NC1=O>>O=C1N=C(Br)CN1  -68.4 ± 0.5  23.8 ± 2.1
C=C(Br)N1NC1=O>>C=C(Br)NN=C=O  -21.7 ± 0.5  38.0 ± 0.5
CC(=C=C=C(C)C(N)Cl)C#N>>CC(=C=C=C(C)C=N)C#N.Cl  +15.3 ± 0.8  27.8 ± 0.8
CC(=C=C=C(C)C(N)Cl)C#N>>CC#C/C=C(\C)C#N.N=CCl  +10.5 ± 0.8  50.1 ± 0.8
C/C=C/C(O)=C=N>>CC1C=C(O)C1=N  -11.9 ± 0.5  26.9 ± 0.5
C/C=C/C(O)=C=N>>C/C=C/C([O-])=C=[NH2+]  +7.7 ± 0.5  32.8 ± 0.5
C/C=C/C(O)=C=N>>CC/C=C(\[O-])C#[NH+]  +18.4 ± 0.5  48.6 ± 0.5
C/C=C/C(O)=C=N>>C/C=C/C(=O)C#N.[H][H]  -3.2 ± 0.5  59.1 ± 0.5
C/C=C/C(O)=C=N>>C/C=C/C1(O)C=N1  +8.2 ± 0.5  61.9 ± 0.5
C/C=C/C(O)=C=N>>C=CC1C(N)=C1O  +25.4 ± 0.5  65.1 ± 0.5
C/C=C/C(O)=C=N>>CC/C=C(\O)C#N  -29.3 ± 0.5  65.3 ± 0.6
CB(N=N)C(F)CO>>CBC(F)CO.N#N  -27.6 ± 0.6  24.1 ± 0.6
CB(N=N)C(F)CO>>C/[B-](=C\CO)[N+]#N.F  -5.9 ± 0.6  48.4 ± 0.6
CB(N=N)C(F)CO>>CB(/C=C/O)N=N.F  +2.3 ± 0.6  60.9 ± 0.6
CB(N=N)C(F)CO>>CB(/C=C\O)N=N.F  +5.0 ± 0.6  62.1 ± 0.6
CB(N=N)C(F)CO>>CN1NB1C(F)CO  +11.4 ± 0.6  76.7 ± 0.6
C=C=CC(C)CCl>>C=C[C@@H]1[C@H](C)[C@H]1Cl  -3.4 ± 0.5  58.0 ± 2.1
C=C=CC(C)CCl>>C=C=CC(=C)C.Cl  +13.2 ± 0.5  58.3 ± 0.5
C=C=CC(C)CCl>>C#CC.C/C=C/Cl  +24.0 ± 0.5  58.9 ± 0.5
C=C=CC(C)CCl>>C#CC.C=CCCl  +25.7 ± 0.5  60.1 ± 0.5
C=C=CC(C)CCl>>C=C=CC(Cl)CC  -0.7 ± 0.5  72.1 ± 0.5
CC1(C)C=CC1(F)F>>CC(C)=CC=C(F)F  -4.2 ± 0.6  44.9 ± 0.6
CC1(C)C=CC1(F)F>>CC1(C)C(F)=CC1F  +5.6 ± 0.6  68.7 ± 0.6
CC1(C)C=CC1(F)F>>C[C@@]12C[C@@H]1CC2(F)F  +2.0 ± 0.6  83.4 ± 0.6
C=C1C=C(C)C(Cl)C1=C>>C=C1C=C(C)C=C1CCl  -1.4 ± 0.6  49.4 ± 0.7
C=C1C=C(C)C(Cl)C1=C>>CC1=CC2=C(CC2)C1Cl  +27.1 ± 0.6  59.1 ± 0.6
C=C1C=C(C)C(Cl)C1=C>>C=C1C(C)=CC(C)=C1Cl  -3.9 ± 0.6  77.7 ± 0.7
C=C1C=C(C)C(Cl)C1=C>>C=C1C=C(C)C(=C)C1Cl  -1.4 ± 0.6  91.0 ± 0.6
C=C(F)C(O)CS>>C/C(F)=C/O.C=S  +25.8 ± 0.5  42.0 ± 0.5
C=C(F)C(O)CS>>C[C@@]1(F)SC[C@@H]1O  -8.2 ± 0.5  54.2 ± 0.5
C=C(F)C(O)CS>>C[C@@]1(F)O[C@@H]1CS  +3.3 ± 0.5  69.4 ± 0.5
C=C(F)C(O)CS>>C=C(F)/C=C/S.O  +9.6 ± 0.5  71.2 ± 0.5
C=C(F)C(O)CS>>C#CC(O)CS.F  +28.1 ± 0.5  77.5 ± 0.5
C=C(F)C(O)CS>>C=C(O)C(=C)F.S  +15.9 ± 0.5  79.6 ± 0.5
C=C(F)C(O)CS>>C=C=C(O)CS.F  +26.1 ± 0.5  82.2 ± 0.5
C=C(F)C(O)CS>>C=C(F)C=O.CS  +17.0 ± 0.5  93.7 ± 0.5
C=C(F)C(O)CS>>C=C(F)CO.C=S  +30.9 ± 0.5  107.8 ± 0.5
C=CCC(C)/C(S)=C(/O)C=C>>C=C[C@@]1(O)C(=S)[C@@H](C)C[C@@H]1C  -15.4 ± 0.8  31.2 ± 0.8
C=CCC(C)/C(S)=C(/O)C=C>>C=C[C@@]1(O)CCC[C@H](C)C1=S  -18.5 ± 0.8  37.4 ± 0.8
C=CCC(C)/C(S)=C(/O)C=C>>C=C[C@@]1(O)CCC[C@@H](C)C1=S  -15.3 ± 0.8  40.9 ± 0.8
C#C/C=C1/N=C=NCO1>>C#CC=C=NC#N.C=O  +13.6 ± 0.6  16.8 ± 0.6
C#C/C=C1/N=C=NCO1>>C#CC=C=O.C=NC#N  -10.8 ± 0.6  23.4 ± 0.6
C#COC1C=COCN1SC>>CSN1COC=CC1C=C=O  -34.0 ± 0.8  26.9 ± 0.9
C#COC1C=COCN1SC>>C#CO/C=C\C=O.C=NSC  +27.6 ± 0.8  51.9 ± 0.8
C#COC1C=COCN1SC>>C#COC1C=COCN1.C=S  +19.4 ± 0.8  63.5 ± 0.8
C#COC1C=COCN1SC>>C#COC1OCC=CN1SC  -1.3 ± 0.8  77.7 ± 0.8
C[Si@@H](S)[C@@H](O)C(Br)=C=O>>C[SiH]1C=C(Br)C(=O)S1.O  -25.1 ± 0.6  27.5 ± 0.6
C[Si@@H](S)[C@@H](O)C(Br)=C=O>>C[Si@H]1SC(=O)[C@@H](Br)[C@@H]1O  -29.6 ± 0.6  35.9 ± 0.6
C[Si@@H](S)[C@@H](O)C(Br)=C=O>>C[SiH](S)C=O.OC#CBr  +55.1 ± 0.6  55.7 ± 0.6
C[Si@@H](S)[C@@H](O)C(Br)=C=O>>C[Si@@H](S)[C@H]1OC(=O)[C@@H]1Br  -18.6 ± 0.6  60.3 ± 0.6
C[Si@@H](S)[C@@H](O)C(Br)=C=O>>C[SiH](S)C=O.O=C=CBr  +22.1 ± 0.6  64.7 ± 0.7
C[Si@@H](S)[C@@H](O)C(Br)=C=O>>C[Si@@H](S)[C@H]1OC(O)=C1Br  +11.7 ± 0.6  70.6 ± 0.7